Calculated start, saddle point and product (gas phase, electronic energies; ±3 kJ/mol)

C/C(=C\Cl)C(N)(N)C(C)Cl → C/C(=C\Cl)C(=N)C(C)Cl.N (loss of ammonia)

Start (Å)
C -1.15 1.13 1.44
C 0.03 0.95 0.54
C 1.24 1.46 0.79
Cl 1.62 2.44 2.16
C -0.14 0.09 -0.73
N -1.52 -0.32 -0.86
N 0.26 0.89 -1.88
C 0.72 -1.19 -0.53
C 0.34 -2.03 0.67
Cl 0.60 -2.22 -2.01
H -0.87 1.69 2.33
H -1.94 1.68 0.92
H -1.56 0.17 1.72
H 2.10 1.31 0.15
H -2.07 0.49 -1.14
H -1.59 -1.00 -1.61
H 1.17 1.32 -1.75
H 0.33 0.29 -2.70
H 1.76 -0.89 -0.49
H -0.70 -2.35 0.60
H 0.98 -2.91 0.73
H 0.47 -1.44 1.58

Saddle point (Å), 231 kJ/mol above the start
C -1.04 1.05 1.62
C 0.05 0.91 0.62
C 1.26 1.47 0.72
Cl 1.77 2.46 2.04
C -0.25 0.02 -0.60
N -1.63 -0.13 -0.83
N 0.09 0.87 -1.90
C 0.64 -1.23 -0.53
C 0.25 -2.13 0.62
Cl 0.53 -2.15 -2.07
H -0.72 1.65 2.47
H -1.92 1.49 1.15
H -1.36 0.07 1.97
H 2.03 1.35 -0.02
H -1.08 0.81 -1.91
H -1.80 -1.02 -1.29
H 0.60 1.74 -1.78
H 0.51 0.29 -2.62
H 1.69 -0.94 -0.45
H -0.80 -2.42 0.53
H 0.87 -3.02 0.63
H 0.39 -1.60 1.56

Product (Å), +18 kJ/mol from the start
C -1.85 1.04 1.86
C -0.69 0.61 1.02
C 0.53 1.17 1.07
Cl 0.94 2.46 2.13
C -0.95 -0.48 0.05
N -2.17 -0.81 -0.15
N 1.67 1.29 -2.35
C 0.25 -1.16 -0.59
C 0.90 -2.14 0.36
Cl -0.23 -2.03 -2.09
H -1.56 1.82 2.56
H -2.66 1.39 1.22
H -2.24 0.19 2.42
H 1.35 0.89 0.44
H 0.90 1.94 -2.30
H -2.22 -1.55 -0.85
H 2.48 1.82 -2.61
H 1.47 0.67 -3.13
H 0.96 -0.42 -0.94
H 0.21 -2.94 0.63
H 1.78 -2.59 -0.10
H 1.21 -1.63 1.27

Changing bonds at start, saddle and product (Å; atoms numbered as listed): C5–N7 1.46, 1.58, 3.97; N6–H15 1.01, 1.53, 4.64; N7–H15 2.47, 1.17, 1.01


C=CB(N(C)O)C(C)(C)C → C[N+](=O)[B-]1(C(C)(C)C)CC1

Start (Å)
C -2.08 -1.47 -1.65
C -1.45 -0.33 -1.36
B -0.09 -0.21 -0.55
N 1.01 -0.86 -1.09
C 2.39 -1.02 -0.69
O 0.92 -1.54 -2.34
C -0.13 0.67 0.79
C -0.40 2.13 0.37
C 1.10 0.68 1.70
C -1.32 0.19 1.64
H -1.66 -2.43 -1.37
H -3.04 -1.49 -2.15
H -1.96 0.59 -1.65
H 3.04 -0.55 -1.43
H 2.54 -0.57 0.28
H 2.63 -2.08 -0.65
H 0.01 -1.39 -2.61
H 0.42 2.53 -0.22
H -0.50 2.75 1.26
H -1.32 2.22 -0.20
H 1.37 -0.32 2.04
H 0.89 1.28 2.59
H 1.97 1.13 1.21
H -1.18 -0.84 1.97
H -2.26 0.24 1.09
H -1.41 0.81 2.53

Saddle point (Å), 214 kJ/mol above the start
C -1.78 -1.29 -1.33
C -1.14 -0.21 -1.86
B 0.00 -0.24 -0.60
N 1.08 -0.97 -1.11
C 2.45 -1.10 -0.67
O 0.90 -1.53 -2.33
C -0.23 0.61 0.72
C -0.51 2.07 0.34
C 0.96 0.60 1.69
C -1.45 0.08 1.49
H -1.23 -2.23 -1.24
H -2.82 -1.29 -1.00
H -1.71 0.69 -2.03
H 3.10 -0.65 -1.42
H 2.59 -0.63 0.29
H 2.70 -2.16 -0.60
H -0.18 -0.68 -2.52
H 0.33 2.51 -0.20
H -0.67 2.67 1.25
H -1.40 2.17 -0.28
H 1.22 -0.41 2.01
H 0.70 1.18 2.58
H 1.85 1.06 1.25
H -1.31 -0.96 1.79
H -2.36 0.14 0.89
H -1.61 0.67 2.39

Product (Å), +102 kJ/mol from the start
C -1.23 -1.75 -0.89
C -1.43 -0.61 -1.72
B -0.16 -0.47 -0.60
N 1.06 -0.77 -1.33
C 2.39 -0.24 -0.98
O 1.11 -1.52 -2.35
C -0.27 0.48 0.70
C 0.09 1.93 0.37
C 0.60 -0.02 1.87
C -1.71 0.49 1.22
H -0.68 -2.59 -1.29
H -1.90 -1.92 -0.06
H -2.24 0.07 -1.51
H 2.80 0.22 -1.87
H 2.32 0.47 -0.17
H 3.01 -1.08 -0.69
H -1.01 -0.62 -2.72
H 1.11 2.06 0.01
H -0.01 2.56 1.26
H -0.57 2.33 -0.40
H 0.32 -1.04 2.14
H 0.45 0.61 2.74
H 1.66 -0.02 1.65
H -2.03 -0.49 1.57
H -2.42 0.84 0.47
H -1.78 1.18 2.07

Changing bonds at start, saddle and product (Å; atoms numbered as listed): O6–H17 0.97, 1.39, 2.33; C1–B3 2.60, 2.20, 1.70; C2–H17 2.20, 1.25, 1.08